Loss of methane, calculated barrier and reaction energy (gas phase, no zero-point energy; products apart, ions in contact; closed-shell steps only; from a machine-learned potential)

(barrier, reaction energy; kcal/mol)
CCC[Si](C)(Br)C=S | C.CCC[Si](Br)=C=S | 94.0 ± 2.1 | 51.7 ± 0.6
CCO/C(C)=C(\S)CC | C.C=C(S)C(=C)OCC | 80.9 ± 2.1 | 18.0 ± 0.6
CC(C)(C)CC1C[OH+]1 | C.C=C(C)CC1C[OH+]1 | 97.0 ± 0.3 | 21.4 ± 0.3
COC(SC)/C(S)=C/C(C)C | C.C/C=C\C(=S)C(OC)SC | 67.1 ± 0.8 | 19.4 ± 0.8
C/C(N)=C(/PN)P(C)CF | C.C=C(N)/C(=P/CF)PN | 75.0 ± 0.7 | 30.9 ± 0.7
CC1=NCOCC1(C)C | C.CC1=C(C)N=COC1 | 80.1 ± 0.6 | 13.1 ± 0.6
C[C@@H](C[C@H](C)N)[Si@H](O)CO | C.C[C@H](N)/C=C/[Si@H](O)CO | 89.5 ± 2.1 | 16.8 ± 0.7
C=C(C)C(C)(O)P(C)O | C.C=C(C)C(=O)P(C)O | 90.9 ± 0.7 | 5.9 ± 0.6
CC1(CO)C=C1CF | C.OCC1=CC/1=C/F | 94.1 ± 0.6 | 27.4 ± 0.6
C[SiH2]C1=C(C)CC1 | C.CC1=CCC1=[SiH2] | 94.4 ± 0.5 | 48.7 ± 0.5